Computed activation energies (gas phase, electronic energies; relative to separate molecules; machine-learned potential)

# C=CCCCS.CC1CC1=S
  CC1=C(SCCCCCS)C1   activation energy 146 ± 3 kJ/mol
  C=CCCCSC(=S)CCC   activation energy 149 ± 3 kJ/mol
  CC1C=C1SCCCCCS   activation energy 159 ± 3 kJ/mol
  C=CCCCSCC(C)C=S   activation energy 188 ± 9 kJ/mol

# F[C@H]1C[C@H]2O[C@@H]12.NC(=O)/C=C\Cl
  N/C(O)=C/[C@H](Cl)[C@@]12C[C@H](F)[C@@H]1O2   activation energy 220 ± 4 kJ/mol
  N/C(O)=C/[C@@H](Cl)[C@H]1[C@H](F)[C@@H]2O[C@@H]21   activation energy 252 ± 4 kJ/mol

# O=C(CBr)C(Cl)P1=CC=1O
  O/C(=C/Cl)CBr.O=C1C=P1   activation energy 103 ± 3 kJ/mol
  OC1(O/C(=C\Cl)CBr)C=P1   activation energy 136 ± 3 kJ/mol
  O[C@]12CP1[C@@H](Cl)/C(=C\Br)O2   activation energy 173 ± 3 kJ/mol
  O=C=CPC(Cl)C(=O)CBr   activation energy 237 ± 3 kJ/mol